Calculated relative energies of isomers, kJ/mol (gas phase, electronic energies; best shapes found; machine-learned potential, ±2 kJ/mol)

| isomer | energy |
|---|---|
| C=C1OCC(Cl)=C1F | 0 |
| C=C=C(F)C(=O)CCl | 69 |
| O=C(Cl)CCC#CF | 88 |
| C#C/C(F)=C(/Cl)CO | 118 |
| C#C/C(F)=C(\Cl)CO | 122 |
| C=C=C(F)C1(Cl)CO1 | 173 |

| isomer | energy |
|---|---|
| C/N=C/C(O)C(=N)CCCl | 0 |
| CN1CC(O)C(CCCl)=N1 | 30 |
| CN(C)/N=C(\C=O)CCCl | 104 |
| [CH2-]/[N+](C)=N\C(=C/O)CCCl | 180 |
| C[NH+]1CC(O)=C(CCCl)[N-]1 | 195 |